Computed reactions and their energies (gas phase, electronic energies; products apart; closed-shell steps only; machine-learned potential, ±0.6 kcal/mol)

O=C1C[CH:4]=C[S:3][CH:2]1[CH3:1] → O=C(C[CH2:4]C=[S:3])[CH:2]=[CH2:1] (rearrangement): broken C1–H5, C2–S3; formed C4–H5; energy change 21.1 kcal/mol

CC1SC=C[CH2:1]C1=[O:2] → CC1SC=C[CH:1]=C1[OH:2] ([1,3] hydrogen shift): broken C1–H3; formed O2–H3; energy change 5.7 kcal/mol

CC1S[CH:1]=[CH:2]CC1=O → CC1S[C:1][CH2:2]CC1=O ([1,2] hydrogen shift): broken C1–H3; formed C2–H3; energy change 43.2 kcal/mol

C[CH:1]1C(=[O:4])C[CH:3]=C[S:2]1 → C/[CH:1]=C1/C[CH:3](C=[S:2])[O:4]1 ([3,3] sigmatropic shift): broken C1–S2; formed C3–O4; energy change 40.0 kcal/mol

CC1S[CH:1]=[CH:2]C[C:3]1=[O:4] → C[C@@H]1S[C@H:1]2[C@@H:2]3C[C@@:3]13[O:4]2 (rearrangement): formed C1–O4, C2–C3; energy change 71.6 kcal/mol

---

C1OC[C:2]([NH2:1])([Cl:3])O1 → C1OC[C:2](=[NH:1])O1.[ClH:3] (loss of hydrogen chloride): broken N1–H4, C2–Cl3; formed Cl3–H4; energy change 8.5 kcal/mol

N[C:1]1([Cl:2])OCO[CH2:3]1 → N[C:1]1=[CH:3]OCO1.[ClH:2] (loss of hydrogen chloride): broken C1–Cl2, C3–H4; formed Cl2–H4; energy change 22.9 kcal/mol

Cl[C:2]1([NH2:1])COC[O:3]1 → Cl[C:2](COC[OH:3])=[NH:1] (rearrangement): broken N1–H4, C2–O3; formed O3–H4; energy change 8.0 kcal/mol

N[C:1]1([Cl:2])OCO[CH2:3]1 → N[C@H:1]1OCO[C@H:3]1[Cl:2] (rearrangement): broken C1–Cl2, C3–H4; formed C1–H4, Cl2–C3; energy change -0.9 kcal/mol

---

C/[C:1](=N/[C@@]1(Cl)C[C@H]1[NH2:3])[Cl:2] → C[C:1]1=N[C@@]2(Cl)C[C@H]2[NH:3]1.[ClH:2] (loss of hydrogen chloride): broken C1–Cl2, N3–H4; formed C1–N3, Cl2–H4; energy change -4.0 kcal/mol

C/[C:1](Cl)=N/[C@@:2]1(Cl)C[C@H:3]1[NH2:4] → C[CH:1](Cl)/N=[C:2](/Cl)C[CH:3]=[NH:4] (rearrangement): broken C2–C3, N4–H5; formed C1–H5; energy change -9.8 kcal/mol

C/[C:1](Cl)=N/[C@:2]1(Cl)[C@H](N)[CH2:3]1 → C[C@:1]1(Cl)N=[C:2](Cl)[C@H](N)[CH2:3]1 ([1,3] shift of a group): broken C2–C3; formed C1–C3; energy change -28.9 kcal/mol

N[C@@H]1C[C@]1(Cl)/[N:2]=C(\Cl)[CH3:1] → N[C@@H]1C[C@]1(Cl)[NH:2]C(Cl)=[CH2:1] ([1,3] hydrogen shift): broken C1–H3; formed N2–H3; energy change 6.3 kcal/mol